Computed reactions and barriers (gas phase, electronic energies; relative to separate molecules; ±4 kJ/mol)

FC(F)C1CC[CH:1]=[CH:2]1.c1c[cH:4]o[cH:3]1>>FC(F)[C@@H]1CC[C@H:1]2[C@@H:2]1[C@H:3]1C=C[C@@H:4]2O1
formed C1-C4, C2-C3
barrier 109 kJ/mol; energy change -41 kJ/mol

FC(F)[CH:2]1C=[CH:1]CC1.c1c[cH:3][cH:4]o1>>FC(F)[C:2]1=C[C@H:1]([C@@H:4]2OC=C[CH2:3]2)CC1
broken C2-H5; formed C1-C4, H5-C3
barrier 173 kJ/mol; energy change -33 kJ/mol

FC(F)C1C[CH2:2]C=[CH:1]1.c1c[cH:3][cH:4]o1>>FC(F)[C@@H]1C[CH:2]=C[C@H:1]1[C@H:4]1OC=C[CH2:3]1
broken C2-H5; formed C1-C4, H5-C3
barrier 174 kJ/mol; energy change -37 kJ/mol

FC(F)C1C=CC[CH2:1]1.c1c[cH:3]o[cH:2]1>>FC(F)[C@H]1C=CC[C@H:1]1[C@@H:3]1C=C[CH2:2]O1
broken C1-H4; formed C1-C3, H4-C2
barrier 295 kJ/mol; energy change -18 kJ/mol

FC(F)[CH:1]1C=CCC1.c1c[cH:2][cH:3]o1>>FC(F)[C@@:1]1([C@@H:3]2OC=C[CH2:2]2)C=CCC1
broken C1-H4; formed C1-C3, H4-C2
barrier 386 kJ/mol; energy change -35 kJ/mol